[1,6] hydrogen shift, calculated reaction energy (gas phase, electronic energies; closed-shell steps only)

reaction energy in kcal/mol
O=C[C@H]1CCC[C@@H](O[N+](=O)[O-])C1>>O=[N+](O)OC1CCC/C(=C/[O-])C1  50.2 ± 2.2
CC1=NCSC1=C=CO>>CC1=[NH+]CSC1=C=C[O-]  31.3 ± 0.7
C=C(SCCl)C(=O)N=C=CCl>>CC(=[S+]/CCl)/C([O-])=N\C#CCl  42.4 ± 0.8
C=CC1=C=NC(C)C1>>C/C=C1/[C]N=C(C)C1  -3.5 ± 2.1
CC(=S)C1NC=C=CN1C>>C=C([S-])C1NC=CC=[N+]1C  -40.0 ± 0.7
C=C(C)C(O/C=C/Cl)N(C)S>>C=C(C)C(/[O+]=C\CCl)N(C)[S-]  30.7 ± 2.1